Loss of formaldehyde, calculated (electronic energies, gas phase; products apart; closed-shell steps only; from a machine-learned potential, ±0.6 kcal/mol)

(barrier, reaction energy; kcal/mol)
- CCN(CO)C(O)=C=N → C=O.CC/N=C(/O)C=N: 34.2, -9.3
- CCC#CC(C)(F)CO → C=O.CCC=C=C(C)F: 50.3, 25.1
- CC[C@@H](C)[C@@](C)(C=N)OC → C=O.CCC(C)/C(C)=C/N: 53.1, 11.3
- COC(C)(Cl)/C(C)=C/SC → C=O.CSC/C(C)=C(/C)Cl: 53.3, 14.4
- CCC1COCON1 → C=O.CCC/C=[NH+]\[O-]: 91.1, 22.6
- CCCOCC(C)CO → C=O.CCCOCCC: 96.3, 21.5